Isomers by computed energy, kcal/mol (gas phase, electronic energies; best shapes found; ±0.7 kcal/mol)

| isomer | energy |
|---|---|
| C/C(N)=C/C/C=C\Cl | 0.0 |
| CC(=N)[C@H]1C[C@H]1CCl | 2.8 |
| C=C(N)[C@H]1C[C@H]1CCl | 5.7 |
| N[C@H]1C[C@H]1C/C=C\Cl | 15.1 |
| C=C([NH3+])[CH-]C/C=C\Cl | 62.8 |

| isomer | energy |
|---|---|
| C/C=C1/CNS/C1=C\CN | 0.0 |
| CC#C/C(=C/CN)SNC | 27.7 |
| C=C=C=C(CCN)SNC | 38.8 |
| CC#C[C@H](SNC)[C@H]1CN1 | 42.7 |

| isomer | energy |
|---|---|
| CS(=O)NC(=S)NC1CC1 | 0.0 |
| CS(=O)/N=C(/S)NC1CC1 | 4.7 |
| C[S+](O)/N=C(\[S-])NC1CC1 | 4.9 |
| CS(=O)N/C(S)=N\C1CC1 | 14.9 |
| [CH2-][S+](O)NC(=S)NC1CC1 | 29.6 |
| C[S+](O)N/C([S-])=N/C1CC1 | 29.8 |
| CS(=O)[NH2+]/C([S-])=N/C1CC1 | 30.1 |

| isomer | energy |
|---|---|
| COC(=O)NC(=S)NC(C)C | 0.0 |
| CO/C(O)=N\C(=S)NC(C)C | 26.6 |
| CO/C([O-])=N/C(=S)[NH2+]C(C)C | 32.1 |
| COC1(O)NC(=S)N1C(C)C | 39.8 |

| isomer | energy |
|---|---|
| N=C(NCCl)SCl | 0.0 |
| S=C(NCl)NCCl | 14.6 |
| S/C(=N/Cl)NCCl | 22.8 |
| N=C(NCl)SCCl | 24.4 |
| S/C(=N/CCl)NCl | 33.2 |

| isomer | energy |
|---|---|
| FC(Cl)=C=C1CCCC1 | 0.0 |
| FC#C[C@H]1CCC[C@H]1Cl | 13.0 |
| FC#CC1(Cl)CCCC1 | 13.8 |
| F[C]C(Cl)=C1CCCC1 | 29.2 |